Calculated reaction energies (gas phase, electronic energies; relative to separate molecules; ±0.8 kcal/mol)

{"reactant": "C=C1CNPS1.NC/C(O)=C/Cl", "reactions_kcal_mol": [{"product": "C[C@@]1([C@H](Cl)/C(O)=C/N)CNPS1", "reaction_energy": -26.9, "type": "addition"}, {"product": "C[C@@]1([C@@H](Cl)/C(O)=C/N)CNPS1", "reaction_energy": -27.6, "type": "addition"}, {"product": "NCC(=O)[C@@H](Cl)C[C@@H]1CNPS1", "reaction_energy": -30.4, "type": "addition"}, {"product": "C[C@@]1([C@H](Cl)/C(O)=C\\N)CNPS1", "reaction_energy": -24.9, "type": "addition"}]}